Ring opening, calculated (electronic energies, gas phase; machine-learned potential)

reaction energy in kcal/mol
NC/N=C1/SC1=O | NC[N+]#CC([O-])=S | 0.2 ± 0.5
C[C@@H](N)C1=C[C@H](O)C1=O | CC(N)C(=C=O)/C=C/O | -0.7 ± 0.6
C=C1C(Cl)=C2CCC12 | C=C=C(Cl)C1=CCC1 | -13.6 ± 0.6
C[C@@H]1N=C[C@]1(C)N=N | C/C=N\C=C(/C)N=N | -9.9 ± 0.6
C=C(OC)OC1SN=C1C | C=C(OC)O/C=C(\C)N=S | 11.1 ± 2.1
CC1(N)C(=O)N1Cl | CC(=[NH2+])/C([O-])=N/Cl | -17.7 ± 0.5